Computed activation energies (electronic energies, gas phase; relative to separate molecules)

From CP(CSO)OBN
→ CP1CS[NH2+][BH-](O)O1: barrier 48 ± 2 kcal/mol
→ C=S.CP(O)OBN: barrier 50 ± 1 kcal/mol
→ C/P(=C\[S-])=[O+]/BN.O: barrier 53 ± 1 kcal/mol  (loss of water)
→ C=PCSO.NBO: barrier 67 ± 1 kcal/mol
→ CP(OBN)SCO: barrier 69 ± 1 kcal/mol

* * *

From C/C=C(\F)N=O.CNC(O)CF
→ CN[C@H](CF)O[C@@H](C)[C@H](F)N=O: barrier 46 ± 1 kcal/mol  (addition)